Addition, calculated reaction energy (electronic energies, gas phase; relative to separate molecules; closed-shell steps only)

reaction energy in kJ/mol
C=CC=C.C=C[SiH2]Cl → C=C[SiH](Cl)C/C=C/C: -138 ± 2
C=[N+]=[N-].[SiH3]Cl → N=NC[SiH2]Cl: -89 ± 2
C=P.O=C[SiH2]Cl → O=C[SiH](Cl)CP: -157 ± 2
C=CO.O=C(O)C[SiH2]Cl → CC(O)O/C(O)=C\[SiH2]Cl: -6 ± 3
N=C1OC1(O)P.NC#CNCO → N=C=C(NCO)[C@@]1(N)O[C@@]1(O)P: -160 ± 4
B.Cl[SiH2]c1cccs1 → BC1([SiH2]Cl)CC=CS1: -39 ± 2
C=C(F)C1=NC1.CC/C=N/CN → CC[C@@H](C[C@H](F)C1=NC1)/N=C/N: -137 ± 4
FC(F)(F)[SiH2]Cl.Nc1ccccc1 → NC1=C[C@@H]([Si@H](Cl)C(F)(F)F)C=CC1: -4 ± 4
CC(=O)[SiH2]Cl.NN → CC(O)(NN)[SiH2]Cl: -72 ± 2
CS.N#C[SiH2]Cl → CSC(=N)[SiH2]Cl: -20 ± 2
CNC.Cl[SiH2]c1ccccc1 → CNCC1C=CCC=C1[SiH2]Cl: 38 ± 3
Br.FC(F)(F)c1ccc([SiH2]Cl)cc1 → FC(F)(F)[C@H]1C=C[C@@](Br)([SiH2]Cl)C=C1: 46 ± 4
C=CO.COC(=O)[SiH2]Cl → COC(O)(CC=O)[SiH2]Cl: -32 ± 3
C1=C2CSCC12.NC1=COC1N → N=C1[C@H](N)O[C@@H]1[C@H]1[C@@H]2CSC[C@@H]21: -312 ± 4
CC(=O)O[SiH2]Cl.Oc1ccccc1 → CC(=O)O[Si@@H](Cl)[C@@H]1C=CCC=C1O: -4 ± 4
C=CC(=C)OC.Fc1ccc([SiH2]Cl)cc1 → C=C=C(CC1CC(F)=CC=C1[SiH2]Cl)OC: 98 ± 4
Cl[SiH2]c1ccc(Cl)cc1.F → F[C@@H]1C=C(Cl)C=C[C@H]1[SiH2]Cl: 81 ± 3
Cl[SiH2]C1CCC1.c1ccncc1 → Cl[SiH2][C@@H]1CC[C@@H]1N1C=CCC=C1: 38 ± 4
Cl[SiH2]Oc1ccccc1.O=CO → O=C(O)C1C=CCC=C1O[SiH2]Cl: 29 ± 4
C=CO.Nc1ccc([SiH2]Cl)cc1 → NC1=CC=C([SiH2]Cl)CC1CC=O: -21 ± 4
C=CC(=C)C.CO[SiH2]Cl → C/C=C(/C)C[SiH](Cl)OC: -140 ± 3
C=C/C=C/OC.CN(C)[SiH2]Cl → C=C[C@@H](COC)[Si@H](Cl)N(C)C: -102 ± 3
C=C[SiH2]Cl.c1ccoc1 → Cl/[SiH]=C/CC1C=COC1: 66 ± 3
CS.Nc1ccc([SiH2]Cl)cc1 → CS[C@]1(N)C=C[C@@H]([SiH2]Cl)C=C1: 63 ± 3
CS.Cl[SiH2]c1ccc(Cl)cc1 → SC[C@]1(Cl)C=C[C@@H]([SiH2]Cl)C=C1: 30 ± 3